Calculated relative energies of isomers, kcal/mol (gas phase, no zero-point energy; best shapes found; ±0.5 kcal/mol)

C=C[C@@H](C)[C@H](Cl)C=O  0.0
C[C@@H]1[C@H](C)[C@@]1(Cl)C=O  1.1
C[C@@H]1[C@@H](C)C1(Cl)C=O  1.3
C=CC(C)/C(Cl)=C/O  3.9
C[C@@H]1C[C@H]1/C(Cl)=C/O  7.7

NC(O)CC=O  0.0
N/C(O)=C/CO  5.3
NC(C=O)CO  6.3
N[C@@H](O)[C@@H]1CO1  22.9
OC[C@@H]1N[C@H]1O  25.9